Calculated relative energies of isomers, kcal/mol (gas phase, electronic energies; best shapes found)

| isomer | energy |
|---|---|
| CNC=C=C(Br)C(C)=C=O | 0.0 |
| CNC#CC(Br)C(C)=C=O | 6.0 ± 0.7 |
| C=C=C(O)C(Br)=C=CNC | 21.5 ± 0.7 |
| CNC#CC1(Br)C(C)=C1O | 37.6 ± 0.7 |

| isomer | energy |
|---|---|
| N=C1CC/C(=C\Cl)S1 | 0.0 |
| NC1=CCC(=S)C1Cl | 4.5 ± 0.6 |
| N=C1CC=C(S)C1Cl | 4.7 ± 0.6 |
| N#CCC/C(S)=C\Cl | 5.8 ± 0.6 |
| N=C1CCC(=S)C1Cl | 6.9 ± 0.6 |
| [NH2+]=C1CC=C([S-])C1Cl | 34.3 ± 0.6 |

| isomer | energy |
|---|---|
| C=N[C@@]1(F)O[C@@H]2C[C@H]1[C@@H](Br)S2 | 0.0 |
| C=N[C@@]1(F)O[C@H](C)S/C1=C\Br | 14.4 ± 0.8 |
| C=N[C@](F)(C#CBr)O[C@H](C)S | 60.5 ± 0.8 |

| isomer | energy |
|---|---|
| B/N=C\N | 0.0 |
| NC1BN1 | 24.7 ± 0.3 |
| NC1=[NH+][BH2-]1 | 24.8 ± 0.3 |
| [NH3+]C1[BH-]=N1 | 53.2 ± 0.3 |
| [BH+]N[CH-]N | 72.6 ± 2.0 |

| isomer | energy |
|---|---|
| O=C1CC=CC1[SiH2]O | 0.0 |
| O=C1CC=CC1(O)[SiH3] | 47.2 ± 0.6 |
| O=C1CC[C@H]2[SiH2][C@@]12O | 54.7 ± 0.6 |
| O=C1CC[C@H]2O[C@@]12[SiH3] | 55.8 ± 0.6 |
| OC1=CC=CC1(O)[SiH3] | 56.4 ± 0.6 |
| C=CCC(=O)C(=O)[SiH3] | 61.1 ± 0.6 |
| O=C/C=C\C=C(\O)[SiH3] | 61.2 ± 0.6 |

| isomer | energy |
|---|---|
| C=C([O-])C(=[NH2+])[SiH3] | 0.0 |
| NC(=[SiH2])CC=O | 0.9 ± 0.5 |
| NC1([SiH3])CC1=O | 6.1 ± 0.5 |
| C=C1OC1(N)[SiH3] | 7.6 ± 0.5 |